Computed reactions, easiest found (gas phase, no zero-point energy; relative to separate molecules)

reaction, barrier, reaction energy (kJ/mol)
C/N=c1/ncos1.NC1CNS1>>C/N=C1/N[C@H](N[C@H]2CNS2)OS1,167 ± 4,-41 ± 4
C/N=c1/ncos1.NC1CNS1>>CN[C@]1(N[C@@H]2CNS2)N=COS1,213 ± 4,-46 ± 4
C#CCC(=O)S.CN=C=C=NN>>C=NC(=C=NN)C(=C)CC(=O)S,155 ± 9,-218 ± 4